Loss of hydrogen, calculated (electronic energies, gas phase; products apart; closed-shell steps only; from a machine-learned potential)

reaction energy, barrier in kcal/mol
S=C1CN=CCS1>>S=c1cnccs1.[H][H]  24.3 ± 0.5  56.4 ± 0.5
CC1C=C(S)OC1>>CC1=CC(=S)OC1.[H][H]  14.2 ± 0.5  74.7 ± 0.5
CC(C)/C(F)=C(/N)CF>>CC(C)=C(F)C(=N)CF.[H][H]  31.6 ± 0.6  93.3 ± 0.6
CCC(C=N)N(C)C>>CCC(C#N)N(C)C.[H][H]  13.1 ± 0.6  102.7 ± 2.1
OC1COC1>>O=C1COC1.[H][H]  22.2 ± 0.2  91.1 ± 0.2
C/C(=C\N)COCCl>>C=C(C=N)COCCl.[H][H]  34.3 ± 0.6  69.5 ± 0.6
C/N=N\CCO[SiH3]>>C=N/N=C\CO[SiH3].[H][H]  21.8 ± 0.5  73.8 ± 0.5
CC(Cl)=C=N>>C=C(Cl)C#N.[H][H]  11.8 ± 0.4  68.7 ± 0.4
O[C@H]1OCS[C@@H]1SCS>>O=C1OCSC1SCS.[H][H]  13.5 ± 0.6  89.6 ± 0.7
CC[SiH2]COC>>COC[SiH]1CC1.[H][H]  45.5 ± 0.4  94.6 ± 0.5